[R]c1cc(C(F)(F)F)[nH]n1 ([1,5] hydrogen shift): computed barriers for 6 substituents R (gas phase, no zero-point energy; lowest routes found; machine-learned potential, ±4 kJ/mol)

R = difluoromethyl: FC(F)c1cc(C(F)(F)F)[nH]n1 → FC(F)c1cc(C(F)(F)F)n[nH]1

R,barrier / kJ/mol,reaction energy / kJ/mol
cyclobutyl,211,-5
H,213,-6
2-oxopropyl,214,-10
hydroxymethyl,216,-7
methoxycarbonyl,218,-16
difluoromethyl,221,2